Calculated relative energies of isomers, kJ/mol (electronic energies, gas phase; best shapes found)

N[C@H]1C=C=CO[C@H](Cl)C1 < CC(Cl)OC#C/C=C/N < CC(Cl)OC#CCC=N < CC1(Cl)OC1=C=CCN < CC(Cl)OC#C/[C-]=C/[NH3+]
0, 9 ± 3, 17 ± 3, 61 ± 3, 274 ± 3

C=C/C(NN)=C(/C=O)CS ≈ C=CC(=N\N)/C(=C\O)CS < C/C=C(\NN)C1(C=O)CS1
0, 0, 18 ± 3

C=C(C=O)OC(=O)CC < C=C1O/C(=C\C)OC1O < C=C(C=O)O/C(O)=C\C < C=C[C@]12O[C@H](O)[C@@]1(C)O2
0, 75 ± 2, 106 ± 2, 190 ± 2

C1=CC(c2ccncc2)CN=C1 < C1=CCN(c2ccncc2)C=C1 < C=C/C=C\C=N\c1ccncc1
0, 2 ± 4, 58 ± 4